Computed reactions, easiest found (electronic energies, gas phase; products apart; closed-shell steps only; ±1.8 kJ/mol)

reaction, barrier, reaction energy (kJ/mol)
CN(N)CCO -> C=CN(C)N.O | 313 | 41
CN(N)CCO -> C=O.CN(C)N | 410 | 94
CC(=O)C(O)Cl -> CC(=O)C=O.Cl | 183 | 63
CC(=O)C(O)Cl -> CC(O)C(=O)Cl | 196 | -11
CC(=O)C(O)Cl -> C[C@@]1(O)O[C@H]1Cl | 205 | 89
CC(=O)C(O)Cl -> C.O=CCl.[C-]#[O+] | 291 | 62
CC(=O)C(O)Cl -> C=C(O)C(O)Cl | 305 | 56
CC(=O)C(O)Cl -> C/C(O)=C(\O)Cl | 309 | 54
CC(=O)C(O)Cl -> CC=O.O=CCl | 408 | 73